Substitution at carbon, calculated (gas phase, electronic energies; relative to the pair in contact; products in contact; closed-shell steps only)

reaction energy, barrier in kcal/mol
CC#CCOC(C)=O.[Cl-] → CC#CCCl.CC(=O)[O-]: 11.9 ± 0.6, 60.9 ± 0.6
C=[O+]C.CC(=O)OCC=O → C=O.CO/C(C)=[O+]\CC=O: -7.5 ± 0.4, 48.8 ± 0.4
C=C[O-].CSCOC(C)=O → CC(=O)OCCC=O.C[S-]: -9.4 ± 0.7, 37.5 ± 0.7
COC(C)=O.[Br-] → CBr.CO[C-]=O: 71.9 ± 0.5, 108.6 ± 2.0
CC(=O)OCOC(F)(F)F.[Cl-] → CC(=O)[O-].FC(F)(F)OCCl: 15.8 ± 0.8, 65.6 ± 0.8
COC(=O)CCC(=O)O.[Cl-] → CCl.O=C([O-])CCC(=O)O: 23.0 ± 0.7, 79.3 ± 0.7
COC(C)=O.[F-] → CC(=O)[O-].CF: -12.0 ± 0.4, 14.2 ± 0.4
COC(=O)COc1ccccc1.C[O-] → COCOc1ccccc1.CO[C-]=O: 16.1 ± 0.6, 54.0 ± 0.6
COC(C)=O.[N-]=[N+]=[N-] → CN=[N+]=[N-].CO[C-]=O: 54.7 ± 0.6, 68.2 ± 0.6
C=C[O-].CSCOC(C)=O → C=COC.CC(=O)OC[S-]: 2.9 ± 0.7, 64.2 ± 0.7
C=CCCOC(C)=O.[Br-] → C=CCCBr.CC(=O)[O-]: 15.6 ± 0.7, 29.4 ± 0.7
COC(=O)COC(C)=O.[F-] → CC(=O)OCC(=O)[O-].CF: -13.9 ± 0.7, 16.1 ± 0.7